Calculated reaction energies (electronic energies, gas phase; reactants and products apart; closed-shell steps only; machine-learned potential, ±3 kJ/mol)

CC(C)(O)N=O.CNC(C)P
→ CC(C)=O.CC(P)NCNO: ΔE = -49 kJ/mol